Easiest reactions found, calculated (gas phase, no zero-point energy; reactants and products apart; closed-shell steps only; machine-learned potential)

product, barrier, reaction energy (kJ/mol)

CC(=O)N(S)CCC(C)O
C/C(O)=N/S.C=CC(C)O	273 ± 3	124 ± 3
C.CC(O)CC[N+]([S-])=C=O	297 ± 3	175 ± 3
C=CCCN(S)C(C)=O.O	311 ± 3	62 ± 3
C/C=C/CN(S)C(C)=O.O	313 ± 3	56 ± 3
CC(O)CCN=S.CC=O	364 ± 3	204 ± 9
CC=O.CCN(S)C(C)=O	378 ± 3	55 ± 3
C.CC(=O)N(S)CCC=O	393 ± 3	49 ± 3

CB(CN)CN.FC1=C2CC12F
CB(CN)C[NH2+][C@@]1(F)[C-]2C[C@]21F	35 ± 4	15 ± 4
C[B-]1(CNC2CC(F)=C2F)C[NH2+]1	72 ± 4	-298 ± 4

CC(C)=NO.OC1N=CSN1
CC(C)(N=O)[C@@H]1N[C@@H](O)NS1	136 ± 3	14 ± 3
C=C(C)N(O)[C@@H]1N[C@H](O)NS1	175 ± 3	11 ± 3
CC(C)(NO)C1N=C(O)NS1	222 ± 3	-73 ± 3

BO.FCN=C=S
OBN(C=S)CF	65 ± 2	-199 ± 2
OBS/C=N/CF	92 ± 2	-153 ± 2
FC/N=C1\[OH+][BH2-]S1	107 ± 2	65 ± 2
C=[N+]([BH2-]O)C(F)=S	241 ± 2	42 ± 2

CCC(C)(C)/N=C(/C)OC
C=C(NC(C)(C)CC)OC	262 ± 3	32 ± 3
C=C.COC(C)N=C(C)C	271 ± 3	124 ± 3
C=C=NC(C)(C)CC.CO	271 ± 3	123 ± 3
C=C(C)CC.COC(C)=N	310 ± 3	48 ± 3
CC[C@@]1(C)CN1[C@@H](C)OC	384 ± 9	94 ± 3

C=C1CON(C)C(C)N1
CC1=NC(C)N(C)OC1	247 ± 3	-34 ± 3
C=NC(C)NC(=C)CO	275 ± 3	-100 ± 3
C=CNC(=C)CONC	300 ± 3	70 ± 3
C=CN(C)OCC(=C)N	320 ± 3	66 ± 3
C/C=N/OCC(=N)CC	412 ± 9	-18 ± 3

N#CCN=C=S
C=C=NSC#N	187 ± 2	144 ± 2
N#CSC1=NC1	289 ± 2	175 ± 2
N#CCC1=NS1	302 ± 9	140 ± 2
S=C=NC1C=N1	327 ± 2	151 ± 2
N#CC1NC1=S	337 ± 2	135 ± 2
N#C/C=N/C=S	348 ± 2	77 ± 2
C=NC(=S)C#N	354 ± 9	80 ± 2
N#CC1N=C1S	360 ± 2	136 ± 2

Nc1ccc(CN=C=S)cc1.O=CO
NC1=CC=C(CN=C=S)C(OC=O)C1	184 ± 4	60 ± 4